Loss of methylamine: 13 computed examples (electronic energies, gas phase; products apart; closed-shell steps only; from a machine-learned potential)

(barrier, reaction energy; eV)
- CNC(=O)C(N)CCO → CN.NC1CCOC1=O: 2.03 ± 0.03, 0.56 ± 0.03
- CNC(=O)C(N)C(N)=O → CN.NC1C(=O)NC1=O: 2.49 ± 0.03, 1.91 ± 0.03
- NCC(=O)NCc1cccs1 → CN.O=C=NCc1cccs1: 3.88 ± 0.03, 0.99 ± 0.03
- N#CCCNC(=O)CN → CN.N#CCCN=C=O: 3.93 ± 0.03, 1.07 ± 0.03
- NCC(=O)NCBr → CN.O=C=NCBr: 3.94 ± 0.02, 1.08 ± 0.02
- NCC(=O)NC[SiH3] → CN.O=C=NC[SiH3]: 4.04 ± 0.02, 0.95 ± 0.02
- NCC(=O)NCC=O → CN.O=C=NCC=O: 4.11 ± 0.02, 0.95 ± 0.02
- NCC(=O)NCOC(F)(F)F → CN.O=C=NCOC(F)(F)F: 4.14 ± 0.03, 1.06 ± 0.03
- CC(C)(C)CNC(=O)CN → CC(C)(C)CN=C=O.CN: 4.54 ± 0.03, 0.93 ± 0.03
- CP(C)CNC(=O)CN → CN.CP(C)CN=C=O: 4.58 ± 0.03, 0.97 ± 0.03
- N#Cc1ccc(CNC(=O)CN)cc1 → CN.N#Cc1ccc(CN=C=O)cc1: 4.63 ± 0.04, 1.04 ± 0.04
- N#CCNC(=O)CN → CN.N#CCN=C=O: 4.66 ± 0.03, 1.08 ± 0.02
- NCC(=O)NCC(=O)O → CN.O=C=NCC(=O)O: 4.72 ± 0.03, 0.98 ± 0.03